[R]C=NOC(C)=O (loss of ketene): calculated barriers against R (gas phase, electronic energies; products apart; closed-shell steps only; lowest routes found; from a machine-learned potential, ±0.6 kcal/mol)

R = ethyl: CC/C=N/OC(C)=O → C=C=O.CC/C=N/O

R,barrier / kcal/mol,reaction energy / kcal/mol
trifluoromethyl,68,32
carboxy,69,34
difluoromethyl,69,33
phenyl,73,34
4-fluorophenyl,73,34
ethyl,74,34
dimethylamino,75,36